Computed reactions and their energies (gas phase, no zero-point energy; products apart; closed-shell steps only; ±0.5 kcal/mol)

# CC(C)(C)CC=C=O

| product | reaction energy (kcal/mol) |
|---|---|
| CC1(C)CCC(=O)C1 | -22 |
| C=C(C)C.C=CC=O | 23 |
| CC(C)(C)/C=C/C=O | -3 |
| CC(C)(C)C1CC1=O | 19 |
| CC1(C)CC=C(O)C1 | -10 |
| CC(C)(C)C1C=C1O | 41 |
| CCC(C)(C)C=C=O | 1 |
| C=C(C)C.CC=C=O | 24 |